Loss of acetaldehyde, calculated (gas phase, no zero-point energy; products apart; closed-shell steps only)

(reaction energy; kJ/mol)
CC(O)N=C=C=C(O)CO>>CC=O.N#C/C=C(/O)CO  -105 ± 3
C=C(C)/C(=C(/[SiH3])C=O)C(C)O>>CC(C)=C=C([SiH3])C=O.CC=O  +76 ± 3
C=CO/C(=C/N)OC>>CC=O.COC#CN  +145 ± 2
CC(=S)OC(C)Cl>>CC(=S)Cl.CC=O  +82 ± 2
C=COC(C)OCCC>>C=COCCC.CC=O  +46 ± 2
CCS[C@](C)(Cl)[C@H](C)O>>CC=O.CCSC(C)Cl  +61 ± 3
CC(O)C(S)(Br)Br>>CC=O.SC(Br)Br  +75 ± 2
CC(=O)C1CC(C)=C=CN1>>CC1=C=CNC=C1.CC=O  +55 ± 3
CC1=NPOCCO1>>CC(=O)N=P.CC=O  +143 ± 2
C=COC(C)O/C(C)=C/C>>C=CO/C(C)=C/C.CC=O  +51 ± 2
C=COC(C)OCCC>>CC=O.CCCCC=O  -21 ± 2
CCOC1(SC)C=CNC1>>CC=O.CSC1=CCNC1  +47 ± 3